Calculated relative energies of isomers, kJ/mol (electronic energies, gas phase; best shapes found)

| isomer | energy |
|---|---|
| C=C1SC1(C=O)C=O | 0 |
| C#CS/C(C=O)=C/O | 31 ± 2 |
| [O-]/C=C1\[S+]=C=CC1O | 196 ± 9 |

---

| isomer | energy |
|---|---|
| C[Si](C)(C)CC(O)CN | 0 |
| C[C@H]([C@@H](O)CN)[SiH](C)C | 47 ± 3 |
| CC([C-](O)C[NH3+])[SiH](C)C | 348 ± 3 |

---

| isomer | energy |
|---|---|
| C[C@H]1CC[C@@H](O)[C@@H]1C=N | 0 |
| CCC(C)/C(C=O)=C\N | 2 ± 3 |
| C[C@H]1CC[C@@H](O)/C1=C/N | 5 ± 3 |
| C[C@H]1CC[C@@H](O)[C@H]1C=N | 6 ± 3 |
| CC(/C=C\N)CCC=O | 43 ± 3 |
| C/C=C(/C=N)C(O)CC | 46 ± 3 |
| C[C@H]1CC[C@H]2O[C@@]12CN | 48 ± 3 |

---

| isomer | energy |
|---|---|
| OCC1NCCN1 | 0 |
| NCC/N=C/CO | 22 ± 2 |
| NCC/N=C\CO | 39 ± 2 |
| C=NC(CO)NC | 52 ± 2 |
| OCC1N[CH-]C[NH2+]1 | 302 ± 2 |